Isomers, calculated energies in kcal/mol (electronic energies, gas phase; best shapes found; ±0.6 kcal/mol)

| isomer | energy |
|---|---|
| CC(=N)C=C=O | 0.0 |
| CC(=O)C=C=N | 3.6 |
| C=C(N)C=C=O | 5.8 |
| CC(N)=C=C=O | 7.2 |
| N=C1CC(=O)C1 | 7.4 |
| N=C1C=C(O)C1 | 15.1 |
| CC1=NC1C=O | 23.1 |
| O=C/C=C1\CN1 | 29.8 |

---

| isomer | energy |
|---|---|
| CN(CO)C(C)(C)C | 0.0 |
| COCNC(C)(C)C | 2.4 |
| CON(C)C(C)(C)C | 33.5 |

---

| isomer | energy |
|---|---|
| C=C1ON=C1N(S)CBr | 0.0 |
| C=C1ONC12SN2CBr | 16.2 |
| C=C=C(N=O)N(S)CBr | 19.9 |
| C=C1[SH+]N(CBr)/C1=N/[O-] | 56.6 |

---

| isomer | energy |
|---|---|
| CC1=CC(C)=NCC1 | 0.0 |
| C=C1C=C(C)NCC1 | 2.3 |
| C=C1C=C(C)CCN1 | 4.0 |
| C=C1CCN[C@H]2C[C@@H]12 | 24.3 |
| C=N/C(C)=C\C(=C)C | 26.7 |
| C=C1C=C(C)[NH2+]C[CH-]1 | 69.1 |